Calculated relative energies of isomers, kcal/mol (electronic energies, gas phase; best shapes found; from a machine-learned potential, ±0.6 kcal/mol)

| isomer | energy |
|---|---|
| C=CC1=C(C(C)O)OC(=C)O1 | 0 |
| CC(O)C(O)=C=CCC=C=O | 18 |
| C#CO/C(C=C)=C(\O)C(C)O | 42 |
| C#COC(=C/CO)/C(O)=C\C | 46 |

---

| isomer | energy |
|---|---|
| CC1(C)C(=O)CC1F | 0 |
| CC(C)C(F)C=C=O | 2 |
| CC(C)=C(O)/C=C/F | 9 |
| CC1(C)C=CC1(O)F | 12 |
| CC1(C)C(O)=CC1F | 12 |

---

| isomer | energy |
|---|---|
| C[C@@H](Cl)[C@@H](C)C(=O)[SiH3] | 0 |
| C[C@H](C(=O)[SiH3])[C@@H](C)Cl | 0 |
| CO/C([SiH3])=C\C(C)Cl | 17 |
| C/C=C\C([SiH3])(Cl)OC | 22 |

---

| isomer | energy |
|---|---|
| CC#C/N=C/C | 0 |
| C=C=C/N=C/C | 0 |
| C=C=C=NCC | 10 |
| C=C[C]/N=C\C | 15 |

---

| isomer | energy |
|---|---|
| CC1BCC(=O)C1 | 0 |
| CC1BCC(O)=C1 | 10 |
| CBC(C)C=C=O | 17 |
| B/C=C(O)\C=C\C | 23 |
| CC1=CC(=[OH+])C[BH2-]1 | 23 |

---

| isomer | energy |
|---|---|
| COC(=O)NN(C)N=O | 0 |
| COC(=O)N(C)NN=O | 3 |
| COC(=O)ON(C)N=N | 10 |
| COC(=O)O/N=[N+](/C)[NH-] | 16 |
| C[N-]/[NH+]=N/OC(=O)OC | 21 |
| COC(=O)ON1NN1C | 40 |